Calculated reactions (gas phase, electronic energies; relative to separate molecules; ±0.04 eV)

Reactions of CSCC(C)O.N#CC1SCS1
* CSCC(C)OC(=N)C1SCS1, activation energy 2.30 eV